Loss of acetylene, calculated barrier and reaction energy (gas phase, no zero-point energy; products apart; closed-shell steps only)

(barrier, reaction energy; kcal/mol)
- C=CC(C)N=S → C#C.C/C=N/S: 51.2 ± 2.0, 21.7 ± 2.0
- C=CC1(CC)C=CN1 → C#C.CCC1=CCN1: 73.7 ± 0.6, 38.4 ± 0.6
- C=COC#C[C@@]1(O)SS[C@@H]1F → C#C.O=C=C[C@@]1(O)SS[C@@H]1F: 44.4 ± 0.8, -2.4 ± 0.8
- B/C(=C\OCCl)SC=C → C#C.ClCOCC1=[S+][BH2-]1: 67.2 ± 0.7, 39.0 ± 0.7
- C#CC(C)(C=C)CO → C#C.C=C=C(C)CO: 71.1 ± 0.3, 37.0 ± 0.3
- C#CC1(O)CCCCC1 → C#C.O=C1CCCCC1: 76.5 ± 0.4, 13.7 ± 0.4